Partners for COC(=O)C1CN1: lowest calculated barriers found (gas phase, no zero-point energy; reactants and products apart; closed-shell steps only; machine-learned potential, ±3 kJ/mol)

| partner | products | barrier (kJ/mol) | reaction energy (kJ/mol) |
|---|---|---|---|
| formonitrile oxide | CO[C@@]1([C@H]2CN2)OC=NO1 | 108 | -92 |
| vinyl alcohol | CO[C@@](O)(CC=O)[C@@H]1CN1 | 117 | -26 |
| phosphaethene | COC(=O)C1CN1PC | 128 | -122 |
| methylamine | CNC(=O)C1CN1.CO | 157 | -9 |
| hydroxylamine | CO[C@@](O)(NO)[C@H]1CN1 | 163 | 6 |
| hydrogen sulfide | CO[C@@](O)(S)[C@@H]1CN1 | 166 | 37 |
| ammonia | CO[C@@](N)(O)[C@@H]1CN1 | 175 | 28 |
| hydrazoic acid | COC(=O)C(CN)N=[N+]=[N-] | 176 | -109 |
| imidazole | CO[C@@](O)([C@H]1C=NC=N1)[C@H]1CN1 | 186 | 81 |
| acetic acid | CC(=O)OC(=O)C1CN1.CO | 190 | 70 |
| isoprene | C=C(C)CCN1CC1C(=O)OC | 225 | -58 |
| pyrrole | CO[C@@](O)([C@H]1CN1)n1cccc1 | 226 | 1 |
| phosphine | CO[C@@](O)(P)[C@H]1CN1 | 231 | 31 |
| 1,3-butadiene | C=CCCN1CC1C(=O)OC | 236 | -57 |
| boron trifluoride | CF.O=C(OB(F)F)C1CN1 | 246 | 81 |
| 1-methoxybutadiene | CO/C=C/CCN1CC1C(=O)OC | 255 | -61 |
| hydrogen cyanide | CO/C(OC=N)=C1\CN1 | 262 | 142 |
| N,N-dimethylvinylamine | COC(=O)C1CN1CCN(C)C | 343 | -48 |